Lowest calculated barriers found (gas phase, electronic energies; products apart; machine-learned potential)

reaction, barrier, reaction energy (kJ/mol)
C/C=C(\OC)OCOC=O>>C=O.COC(=O)C(C)C=O,129 ± 2,-14 ± 2
C/C=C(\OC)OCOC=O>>COC(=O)C(C)COC=O,269 ± 9,-155 ± 2
C/C=C(\OC)OCOC=O>>C/C=C(\OC)OCO.[C-]#[O+],285 ± 2,+35 ± 2
C/C=C(\OC)OCOC=O>>C/C=C(\OC)OC=O.C=O,291 ± 2,+75 ± 2
C/C=C(\OC)OCOC=O>>CC#COC.O=COCO,340 ± 2,+152 ± 2